Calculated start, saddle point and product (electronic energies, gas phase; ±3 kJ/mol)

O=C1ONCNC1=S → O=C1ONCN=C1S ([1,3] hydrogen shift)

Reactant (Å):
O -1.89 -0.53 1.92
C -1.18 -0.33 0.98
O -1.07 -1.32 0.03
N -0.26 -1.03 -1.12
C 0.98 -0.47 -0.67
N 0.75 0.76 0.05
C -0.36 0.93 0.80
S -0.82 2.34 1.49
H -0.78 -0.34 -1.65
H 1.60 -0.27 -1.55
H 1.48 -1.22 -0.05
H 1.34 1.57 -0.08

Transition state (Å), 154 kJ/mol above it:
O -2.03 -0.49 1.79
C -1.23 -0.37 0.92
O -1.02 -1.40 0.04
N -0.21 -1.14 -1.11
C 1.02 -0.49 -0.72
N 0.76 0.73 0.03
C -0.33 0.82 0.74
S -0.46 2.35 1.43
H -0.77 -0.50 -1.68
H 1.56 -0.25 -1.63
H 1.60 -1.19 -0.12
H 0.90 2.02 0.46

Product (Å), at 15 kJ/mol:
O -1.95 -0.25 1.74
C -1.15 -0.30 0.84
O -1.07 -1.40 0.06
N -0.26 -1.26 -1.13
C 1.01 -0.67 -0.78
N 0.93 0.61 -0.09
C -0.13 0.78 0.60
S -0.48 2.24 1.49
H -0.79 -0.61 -1.71
H 1.55 -0.53 -1.71
H 1.56 -1.37 -0.16
H 0.59 2.87 1.00

Changing bonds at start, saddle and product (Å; atoms numbered as listed): N6–H12 1.01, 1.36, 2.53; S8–H12 2.78, 1.71, 1.34


CP1N(S)CC1(F)C#N → C[PH]12SN1CC2(F)C#N

Reactant (Å):
C -0.58 1.86 0.70
P 0.69 0.89 -0.18
N 0.80 -0.56 0.80
S 2.08 -0.92 1.82
C 0.40 -1.49 -0.27
C -0.28 -0.42 -1.15
F 0.05 -0.51 -2.48
C -1.73 -0.36 -1.01
N -2.87 -0.28 -0.84
H -1.41 1.24 1.04
H -0.94 2.65 0.04
H -0.10 2.32 1.56
H 3.11 -0.92 0.93
H 1.25 -1.90 -0.83
H -0.24 -2.30 0.07

Transition state (Å), 187 kJ/mol above it:
C -0.23 1.88 0.80
P 0.67 0.50 0.08
N 0.58 -0.89 0.95
S 2.15 -0.87 1.74
C 0.24 -1.75 -0.23
C -0.31 -0.61 -1.12
F 0.13 -0.63 -2.41
C -1.75 -0.42 -1.08
N -2.88 -0.20 -0.95
H -1.28 1.62 0.91
H -0.13 2.76 0.16
H 0.21 2.08 1.77
H 2.18 0.53 0.29
H 1.13 -2.17 -0.71
H -0.47 -2.53 0.01

Product (Å), at 98 kJ/mol:
C -0.30 1.62 1.15
P 0.78 0.46 0.29
N 0.32 -1.12 1.16
S 2.12 -0.71 1.21
C 0.06 -1.82 -0.13
C 0.06 -0.61 -1.09
F 0.85 -0.71 -2.21
C -1.27 -0.16 -1.48
N -2.34 0.22 -1.72
H -1.24 1.14 1.41
H -0.46 2.49 0.52
H 0.21 1.92 2.06
H 1.51 1.40 -0.50
H 0.82 -2.54 -0.42
H -0.91 -2.30 -0.06

Bond lengths, start to saddle to product (Å; atoms in order): S4–H13 1.35, 2.02, 2.78; P2–S4 3.03, 2.61, 2.00; P2–H13 3.22, 1.53, 1.43


FC1(C2CC2)CC12N=NN=N2 → N#N.N#[N+][C-]1CC1(F)C1CC1 (retro-[3+2] cycloaddition)

Reactant (Å):
N -0.30 -2.05 -0.88
N -0.91 -3.07 -0.55
N -0.68 -3.29 0.94
N 0.05 -2.37 1.34
C 0.34 -1.52 0.26
C 1.69 -0.79 0.16
C 0.49 0.00 0.44
F 0.34 0.42 1.72
C -0.13 0.91 -0.56
C -0.07 2.39 -0.31
C -1.38 1.66 -0.19
H 2.34 -1.00 0.99
H 2.12 -0.75 -0.83
H -0.04 0.56 -1.57
H 0.39 2.72 0.61
H 0.09 3.03 -1.17
H -1.77 1.52 0.80
H -2.11 1.80 -0.97

Transition state (Å), 32 kJ/mol above it:
N -0.39 -2.11 -1.11
N -1.00 -3.08 -0.92
N -0.65 -3.33 1.22
N 0.03 -2.37 1.29
C 0.38 -1.49 0.30
C 1.71 -0.80 0.19
C 0.49 0.00 0.48
F 0.35 0.45 1.76
C -0.13 0.91 -0.52
C -0.06 2.39 -0.30
C -1.37 1.66 -0.17
H 2.40 -0.96 1.01
H 2.13 -0.74 -0.80
H -0.04 0.55 -1.54
H 0.40 2.73 0.62
H 0.09 3.02 -1.16
H -1.76 1.53 0.83
H -2.11 1.79 -0.94

Product (Å), at -106 kJ/mol:
N -2.31 -1.23 -1.93
N -2.67 -2.06 -1.30
N -0.20 -3.27 1.84
N 0.21 -2.48 1.14
C 0.59 -1.65 0.20
C 1.92 -0.94 0.26
C 0.65 -0.19 0.48
F 0.44 0.20 1.78
C 0.10 0.79 -0.49
C 0.17 2.26 -0.18
C -1.16 1.55 -0.16
H 2.54 -1.07 1.14
H 2.45 -0.82 -0.67
H 0.23 0.49 -1.52
H 0.59 2.55 0.77
H 0.37 2.94 -1.00
H -1.60 1.37 0.81
H -1.85 1.73 -0.96

Bond lengths, start to saddle to product (Å; atoms in order): N1–C5 1.41, 1.72, 3.62; N2–N3 1.52, 2.18, 4.18